Isomers by computed energy, kcal/mol (electronic energies, gas phase; best shapes found; machine-learned potential)

isomer,energy
N=C1CP(Cl)C1C=O,0.0
[O-]/[NH+]=C1\C=CP(Cl)C1,24.9 ± 0.6
ClP1CC12C=CON2,42.7 ± 0.6
ClP1CC2=CC1ON2,96.5 ± 0.6

---

isomer,energy
CCCN(CC)N=C=C=NC,0.0
CCC1C([C]NC)=NN1CC,6.0 ± 0.8
CCCN(CC)N[C]C1=NC1,27.7 ± 0.8

---

isomer,energy
Nc1ncon1,0.0
Nc1cnon1,29.9 ± 0.5
NC1(N=O)C=N1,75.5 ± 0.5

---

isomer,energy
C=C(CN)N=C=CC,0.0
C#C/N=C(\CC)CN,6.2 ± 0.6
C=C[C]/N=C(\C)CN,20.5 ± 0.6

---

isomer,energy
C[C@H]1C=C[C@@]1(C)C(=O)F,0.0
COC1(F)C=CC=C1C,8.6 ± 0.6
CO[C@@]1(F)[C@H]2C=C[C@]21C,52.2 ± 0.6

---

isomer,energy
N=C(CCO)C(=O)F,0.0
O=C(F)C1(NO)CC1,39.9 ± 0.6
OC1(F)ONC12CC2,62.1 ± 0.6

---

isomer,energy
CSCOCC(=O)Cl,0.0
COC1(Cl)COCS1,10.6 ± 0.6
CO[C@@H]1SCO[C@@H]1Cl,11.6 ± 0.6
CO/C(Cl)=C/OCS,32.2 ± 0.6

---

isomer,energy
O=C(O)C(O)C(=O)O,0.0
O=C(O)[C@@]1(O)O[C@H]1O,31.8 ± 0.3
OC1=C(O)C(O)OO1,104.4 ± 0.3

---

isomer,energy
CC1=C(F)C(=O)CC1,0.0
CC1=CCC(=O)C1F,7.0 ± 0.6
CC1=C(F)C(O)=CC1,13.2 ± 0.6
CC1=CCC(O)=C1F,14.8 ± 0.6
CC1=C(F)C(O)C=C1,22.3 ± 0.6

---

isomer,energy
C=C1CSSN1N,0.0
C=C(CS[S-])N=[NH2+],16.3 ± 2.1
C=C(C=S)N(N)S,19.3 ± 0.5